Computed reactions and their energies (electronic energies, gas phase; products apart; machine-learned potential, ±0.6 kcal/mol)

Start: C[C@]1(S)C[C@@H](Cl)SCN1

| product | reaction energy (kcal/mol) | kind |
|---|---|---|
| C[C@]1([S-])C[C@@H](Cl)SC[NH2+]1 | 20.7 | [1,3] hydrogen shift |
| CC1=NCSC(Cl)C1.S | 11.5 | loss of hydrogen sulfide |
| C=N[C@@](C)(S)C[C@H](S)Cl | 18.7 |  |